Loss of isocyanic acid: 6 computed examples (gas phase, electronic energies; products apart; closed-shell steps only; machine-learned potential, ±0.7 kcal/mol)

reaction energy in kcal/mol
NC(=O)c1ccc(Cl)cc1>>Clc1ccccc1.N=C=O  17
N#COCC1C=C1>>C=C1C=C1.N=C=O  -4
C=C(C(=N)O)[C@@](N)(Cl)[C@@H](C)Br>>C=C[C@@](N)(Cl)[C@@H](C)Br.N=C=O  4
C#CC(C)(CN)C(N)=O>>C=C=C(C)CN.N=C=O  17
CC=C=C(CC)C(N)=O>>CCC#CCC.N=C=O  19
Cc1ccc(C(N)=O)cc1>>Cc1ccccc1.N=C=O  18